Calculated reaction energies (gas phase, no zero-point energy; products apart; machine-learned potential)

product, reaction energy (kJ/mol)

C=CC(=O)CSC
C=CC(=C)O.C=S	146 ± 2
CC1CSCC1=O	-81 ± 2
C=C=C(O)CSC	110 ± 2  ([1,3] hydrogen shift)

* * *

N#CC/C=C\C(=O)CS
N#C/C=C/C=C(\O)CS	4 ± 3  ([1,5] hydrogen shift)
N#CC/C=C\C1(O)CS1	46 ± 3
C=S.N#CCCC=C=O	130 ± 3
N#CC/C=C\C(O)=C/S	39 ± 3  ([1,3] hydrogen shift)
N#CCCC1SCC1=O	-25 ± 3
CS.N#C/C=C/C=C=O	94 ± 3  (loss of methanethiol)

* * *

C=CC(=O)CC(=C)C
C=C(C)CCC=C=O	23 ± 1  ([3,3] sigmatropic shift)
C=C1CC(=O)C(C)C1	-72 ± 1
C=CC1C=C(C)CO1	26 ± 1
C=C(C)[C@H]1C(=O)[C@H]1C	93 ± 1
C=C(C)C.C=C=C=O	184 ± 2

* * *

C=C(/C(C)=C\C)C(CC)NC
CC[C@H](NC)C1=C(C)[C@H](C)C1	11 ± 3  (ring closure (ring of 4))